Loss of nitrogen, calculated (gas phase, electronic energies; products apart; ±0.6 kcal/mol)

barrier, reaction energy in kcal/mol
- CC(C)C(=O)N=[N+]=[N-] → CC(C)N=C=O.N#N: 27, -55
- CC(C=[N+]=[N-])CCl → C=C(C)CCl.N#N: 32, -48
- CC(C=[N+]=[N-])CC=O → CC1C=[O+][CH-]C1.N#N: 32, -1
- C#CCC(C)C(=O)N=[N+]=[N-] → C#CCC(C)N=C=O.N#N: 27, -55
- CC(C=[N+]=[N-])CC1CC1 → C=C(C)CC1CC1.N#N: 32, -49
- CC(Cc1ccccc1)C(=O)N=[N+]=[N-] → CC(Cc1ccccc1)N=C=O.N#N: 30, -55